Computed reactions, easiest found (gas phase, electronic energies; products apart; closed-shell steps only)

**CC/C=N\C(=S)CN**
1. C/C=C/N=C(\S)CN; energy change +0.06 ± 0.02 eV; barrier 1.13 ± 0.02 eV  ([1,5] hydrogen shift)
2. CC1CN=C(CN)S1; energy change -0.80 ± 0.02 eV; barrier 2.30 ± 0.03 eV
3. CC/C=N\C1(S)CN1; energy change +0.97 ± 0.02 eV; barrier 2.34 ± 0.02 eV
4. C=C/N=C(/CN)SC; energy change +0.24 ± 0.02 eV; barrier 3.01 ± 0.02 eV  ([1,5] shift of a group)

---

**N=C([SiH3])CO**
1. NC([SiH3])C=O; energy change -0.21 ± 0.02 eV; barrier 1.53 ± 0.02 eV
2. N/C([SiH3])=C/O; energy change +0.08 ± 0.02 eV; barrier 2.89 ± 0.02 eV  ([1,3] hydrogen shift)
3. N=CCO[SiH3]; energy change -0.93 ± 0.02 eV; barrier 2.95 ± 0.02 eV
4. OCC1=N[SiH2]1.[H][H]; energy change +1.57 ± 0.02 eV; barrier 3.52 ± 0.02 eV  (loss of hydrogen)

---

**CS(=O)(=O)OCOC(F)(F)F**
1. CS(=O)(=O)OCF.O=C(F)F; energy change +0.33 ± 0.03 eV; barrier 2.64 ± 0.03 eV
2. C=S(=O)(O)OCOC(F)(F)F; energy change +2.13 ± 0.03 eV; barrier 3.06 ± 0.03 eV  ([1,3] hydrogen shift)
3. C[SH](=O)=O.O=COC(F)(F)F; energy change +0.70 ± 0.03 eV; barrier 3.90 ± 0.03 eV
4. C=O.CS(=O)(=O)OC(F)(F)F; energy change +0.92 ± 0.03 eV; barrier 4.26 ± 0.03 eV  (loss of formaldehyde)

---

**NSC(=C=S)C1CC1**
1. NSC1=CCCC1=S; energy change -1.49 ± 0.02 eV; barrier 2.10 ± 0.02 eV  ([1,3] shift of a group)
2. C=CCC(=C=S)SN; energy change -0.25 ± 0.02 eV; barrier 2.81 ± 0.09 eV
3. N=S.S=C=CC1CC1; energy change +1.85 ± 0.09 eV; barrier 2.85 ± 0.02 eV
4. C1=CC1.NSC#CS; energy change +2.97 ± 0.02 eV; barrier 3.33 ± 0.02 eV

---

**NC1(O)CC=CN1O**
1. N.O=C1CC=CN1O; energy change +0.05 ± 0.02 eV; barrier 1.59 ± 0.02 eV  (loss of ammonia)
2. NC1(O)C=CC=N1.O; energy change -0.95 ± 0.02 eV; barrier 2.02 ± 0.09 eV  (loss of water)
3. N=C1CC=CN1O.O; energy change +0.44 ± 0.02 eV; barrier 2.12 ± 0.03 eV  (loss of water)
4. N[C@@]1(O)C[C@@H](O)C=N1; energy change -1.53 ± 0.02 eV; barrier 2.14 ± 0.09 eV  ([1,3] shift of a group)

---

**C/N=C(\Br)C(=O)F**
1. O=C(F)Br.[C-]#[N+]C; energy change +1.05 ± 0.02 eV; barrier 1.73 ± 0.02 eV
2. C/N=C(\F)C(=O)Br; energy change +0.27 ± 0.02 eV; barrier 2.24 ± 0.02 eV
3. C=NC(Br)=C=O.F; energy change +1.47 ± 0.02 eV; barrier 3.91 ± 0.02 eV  (loss of hydrogen fluoride)
4. C=N/C(Br)=C(/O)F; energy change +0.86 ± 0.02 eV; barrier 4.05 ± 0.02 eV  ([1,5] hydrogen shift)